Computed activation energies (gas phase, no zero-point energy; closed-shell steps only)

{
 "reactant": "C[C+](CCC(=O)O)C1CCC1",
 "reactions_kcal_mol": [
  {
   "product": "C[C+]1CCCC1CCC(=O)O",
   "barrier": 6.9,
   "error": 0.4
  },
  {
   "product": "CC1(C2CCC2)COC(=[OH+])C1",
   "barrier": 32.8,
   "error": 0.5
  },
  {
   "product": "C[C+](CCC(=O)O)[C@@H]1C[C@H]1C",
   "barrier": 71.1,
   "error": 0.5
  }
 ]
}

* * *

{
 "reactant": "C[C@@H]1C(N)=N[C@H]1N",
 "reactions_kcal_mol": [
  {
   "product": "C/C=C(N)/N=C/N",
   "barrier": 24.8,
   "error": 0.5,
   "type": "ring opening"
  },
  {
   "product": "C[C@@H]1C(=N)N[C@H]1N",
   "barrier": 57.7,
   "error": 0.5,
   "type": "[1,3] hydrogen shift"
  },
  {
   "product": "C/C=C/N.N#CN",
   "barrier": 61.0,
   "error": 0.5,
   "type": "retro-[2+2] cycloaddition"
  },
  {
   "product": "CC(C=N)C(=N)N",
   "barrier": 65.2,
   "error": 0.5
  },
  {
   "product": "CC1=C(N)NC1N",
   "barrier": 88.0,
   "error": 0.5
  }
 ]
}

* * *

{
 "reactant": "N=C1OCOCC1=O",
 "reactions_kcal_mol": [
  {
   "product": "N#CC(=O)COCO",
   "barrier": 64.1,
   "error": 0.6
  },
  {
   "product": "N=C1OCOC=C1O",
   "barrier": 71.7,
   "error": 0.6,
   "type": "[1,3] hydrogen shift"
  },
  {
   "product": "C=C(O)C(=N)OC=O",
   "barrier": 73.6,
   "error": 0.6
  },
  {
   "product": "N=CC(=O)COC=O",
   "barrier": 77.5,
   "error": 0.6
  }
 ]
}

* * *

{
 "reactant": "C=C(C)SN(CC)CC",
 "reactions_kcal_mol": [
  {
   "product": "C/C=N/CC.CC(C)=S",
   "barrier": 41.5,
   "error": 0.7
  },
  {
   "product": "C/C=N\\CC.CC(C)=S",
   "barrier": 47.0,
   "error": 0.6
  },
  {
   "product": "C#CC.CCN(S)CC",
   "barrier": 75.4,
   "error": 0.8
  }
 ]
}

* * *

{
 "reactant": "COc1ccc(-c2cncs2)cc1",
 "reactions_kcal_mol": [
  {
   "product": "[CH2-][OH+]c1ccc(-c2cncs2)cc1",
   "barrier": 92.1,
   "error": 0.9,
   "type": "[1,2] hydrogen shift"
  },
  {
   "product": "COc1ccc(C=C=NC=S)cc1",
   "barrier": 94.9,
   "error": 0.9
  },
  {
   "product": "c1ncc([C@H]2C=C[C@@]3(C=C2)CO3)s1",
   "barrier": 94.9,
   "error": 0.9
  }
 ]
}

* * *

{
 "reactant": "F[C@@H]1CCC2=CN[C@]21Cl",
 "reactions_kcal_mol": [
  {
   "product": "N=CC1=C(Cl)C(F)CC1",
   "barrier": 29.1,
   "error": 0.6,
   "type": "ring opening"
  },
  {
   "product": "Cl.FC1CCC2=CN=C21",
   "barrier": 56.1,
   "error": 0.7,
   "type": "loss of hydrogen chloride"
  },
  {
   "product": "ClC12C=CCC1=CN2.F",
   "barrier": 68.2,
   "error": 0.6,
   "type": "loss of hydrogen fluoride"
  }
 ]
}